Easiest reactions found, calculated (gas phase, electronic energies; reactants and products apart; closed-shell steps only; machine-learned potential)

Reactant: BC.FCC1CO1
Product: CBF.CC1CO1
Barrier: 40.8 ± 0.5 kcal/mol
Reaction energy: -58.9 ± 0.5 kcal/mol

Reactant: CC(=O)OC(=O)CCF.c1ccoc1
Product: CC(=O)O[C@]1(CCF)O[C@H]2C=C[C@@H]1O2
Barrier: 34.5 ± 1.0 kcal/mol
Reaction energy: 10.0 ± 1.0 kcal/mol

Reactant: CC(=O)OC(=O)CCF.c1ccoc1
Product: CC(=O)OC(=O)C[C@H](F)[C@H]1C=CCO1
Barrier: 64.6 ± 1.0 kcal/mol
Reaction energy: -6.8 ± 1.0 kcal/mol

Reactant: Br.CC(=O)OC(=O)CBr
Product: CC(=O)O.O=C(Br)CBr
Barrier: 9.2 ± 0.6 kcal/mol
Reaction energy: -2.9 ± 0.7 kcal/mol

Reactant: Br.CC(=O)OC(=O)CBr
Product: CC(=O)OC(O)(Br)CBr
Barrier: 21.8 ± 0.6 kcal/mol
Reaction energy: -8.1 ± 0.6 kcal/mol

Reactant: Br.CC(=O)OC(=O)CBr
Product: CC(=O)Br.O=C(O)CBr
Barrier: 22.9 ± 0.6 kcal/mol
Reaction energy: -2.8 ± 0.6 kcal/mol

Reactant: B[C@](N)(CC)[C@@](F)(CC)CN
Product: [BH3-][C@@H](C)C(=[NH2+])[C@@](F)(CC)CN
Barrier: 15.9 ± 0.8 kcal/mol
Reaction energy: 1.9 ± 0.8 kcal/mol

Reactant: B[C@](N)(CC)[C@@](F)(CC)CN
Product: BC(N)(CC)/C(=C/C)CN.F
Barrier: 56.3 ± 0.8 kcal/mol
Reaction energy: 11.2 ± 0.8 kcal/mol

Reactant: B[C@](N)(CC)[C@@](F)(CC)CN
Product: B[C@](N)(CC)[C@@H](F)CC.C=N
Barrier: 105.6 ± 0.8 kcal/mol
Reaction energy: 22.7 ± 0.8 kcal/mol

Reactant: OCCF.[SiH4]
Product: FCCO[SiH3].[H][H]
Barrier: 38.1 ± 0.4 kcal/mol
Reaction energy: -14.9 ± 0.3 kcal/mol

Reactant: OCCF.[SiH4]
Product: CCO.F[SiH3]
Barrier: 63.6 ± 0.3 kcal/mol
Reaction energy: -49.9 ± 0.3 kcal/mol

Reactant: OCCF.[SiH4]
Product: OC([SiH3])CF.[H][H]
Barrier: 82.5 ± 0.4 kcal/mol
Reaction energy: 9.1 ± 0.3 kcal/mol

Reactant: C=CC=C.CCCF
Product: C/C=C\CC(F)CC
Barrier: 55.8 ± 2.1 kcal/mol
Reaction energy: -24.5 ± 0.6 kcal/mol

Reactant: C=CC=C.CCCF
Product: C/C=C\CCCCF
Barrier: 56.5 ± 2.1 kcal/mol
Reaction energy: -20.6 ± 0.6 kcal/mol

Reactant: C=CC=C.CCCF
Product: C=CCCC(F)CC
Barrier: 88.4 ± 0.6 kcal/mol
Reaction energy: -22.7 ± 0.6 kcal/mol